Loss of methane, calculated (gas phase, electronic energies; closed-shell steps only; from a machine-learned potential)

(barrier; kcal/mol)
- CN(C#[NH+])C(C)(C)C → C.CC(C)=[N+](C)C#N: 75.9 ± 0.6
- CC1(CBr)C=CNCO1 → BrCC1=CC=NCO1.C: 83.0 ± 0.7
- CCNPC(C)C → C.C/C=P/NCC: 90.0 ± 2.1
- C=CNC(C)=S → C.C=CN=C=S: 89.5 ± 0.4
- COCC[O+](C)[BH2-]O → C.COCCOBO: 64.8 ± 0.6
- CC/C(B(C)C)=C(/C)O → C.CCC(=C=O)B(C)C: 87.5 ± 0.7
- C[SiH2]C#CO → C.O=C=C=[SiH2]: 56.5 ± 0.4
- CNC(C)N(O)CCO → C.C/N=C/N(O)CCO: 88.3 ± 2.1
- C=C(C)C(C)(O)/C(C)=N/O → C.C=C(C)C(=O)/C(C)=N/O: 95.7 ± 0.7
- CCC(C)(N)CCN=N → C.CCC(=N)CCN=N: 85.0 ± 2.1
- CCC(C)(P)CC=S → C.CCC(=P)CC=S: 88.8 ± 2.1
- C/[NH+]=C1\O[BH2-]CC1C → C.CC1CBOC1=N: 93.4 ± 0.6
- C[C@](F)(C(F)F)[C@](C)(O)Cl → C.CC(F)(C(=O)Cl)C(F)F: 98.0 ± 0.7
- C=CC(C)(CC)PCC → C.C=CC(C)(CC)P=C: 89.9 ± 2.1
- C[C@@H](Cl)[C@](C)(CN)NO → C.CC(Cl)/C(CN)=N/O: 85.6 ± 2.1